Computed reactant, transition state and product (gas phase, no zero-point energy; ±2 kJ/mol)

O[C@@H](Cl)[C@H](F)[SiH3] → Cl.O=CC(F)[SiH3] (loss of hydrogen chloride)

12
reactant, positions in Å
O 0.693 -1.356 -1.725
C 0.172 -0.235 -1.110
Cl -1.547 0.031 -1.598
C 0.284 -0.396 0.388
F -0.366 -1.559 0.788
Si -0.398 1.060 1.404
H 0.608 -1.255 -2.676
H 0.683 0.682 -1.408
H 1.350 -0.539 0.594
H 0.188 0.972 2.753
H 0.038 2.312 0.756
H -1.863 0.984 1.471

12
transition state, 124 kJ/mol above the reactant
O -0.010 -1.361 -1.548
C 0.538 -0.395 -0.925
Cl -1.403 0.980 -2.040
C 0.757 -0.457 0.494
F 0.495 -1.687 1.039
Si -0.497 0.850 1.255
H -0.483 -0.909 -2.308
H 0.848 0.493 -1.460
H 1.760 -0.120 0.763
H -0.138 0.795 2.684
H -0.174 2.156 0.675
H -1.849 0.355 1.010

12
product, 17 kJ/mol relative to the reactant
O -0.367 -1.146 -1.434
C 0.210 -0.280 -0.818
Cl -0.938 0.542 -3.989
C 0.709 -0.432 0.577
F 0.611 -1.742 1.002
Si -0.261 0.681 1.793
H -0.815 -0.353 -3.061
H 0.382 0.718 -1.260
H 1.762 -0.130 0.591
H 0.329 0.493 3.125
H -0.107 2.076 1.345
H -1.673 0.274 1.765

Bond lengths, start to saddle to product (Å; atoms in order): O1–H7 0.96, 1.00, 1.86; C2–Cl3 1.81, 2.63, 3.47; Cl3–H7 2.73, 2.12, 1.30


CN([C@@](C)(O)F)[C@@]1(Cl)CN1 → CN(C1=[NH+]C1)C(C)(O)F.[Cl-] (dissociation)

20
reactant, positions in Å
C 1.492 -0.657 0.127
N 0.187 -0.076 -0.171
C -0.937 -0.877 0.310
C -1.119 -2.139 -0.491
O -0.840 -1.226 1.643
F -2.052 -0.091 0.143
C 0.132 1.298 0.071
Cl 0.153 1.786 1.840
C 0.807 2.267 -0.806
N -0.670 2.134 -0.768
H 1.686 -0.719 1.200
H 2.255 -0.036 -0.336
H 1.552 -1.653 -0.300
H -2.050 -2.603 -0.175
H -1.167 -1.893 -1.547
H -0.307 -2.835 -0.306
H -0.736 -0.417 2.156
H 1.264 3.125 -0.335
H 1.255 1.910 -1.721
H -1.087 2.879 -0.223

20
transition state, 40 kJ/mol above the reactant
C 1.514 -0.713 0.044
N 0.206 -0.131 -0.251
C -0.981 -0.864 0.285
C -1.135 -2.218 -0.354
O -0.902 -0.971 1.624
F -2.051 -0.086 -0.091
C 0.156 1.167 -0.340
Cl 0.240 1.751 2.085
C 0.827 2.360 -0.820
N -0.664 2.144 -0.776
H 1.676 -0.707 1.120
H 2.273 -0.108 -0.442
H 1.553 -1.726 -0.344
H -2.066 -2.642 0.011
H -1.177 -2.118 -1.435
H -0.319 -2.874 -0.065
H -0.651 -0.088 1.997
H 1.280 2.978 -0.060
H 1.216 2.399 -1.826
H -1.180 2.624 -0.048

20
product, 32 kJ/mol relative to the reactant
C 1.526 -0.805 -0.124
N 0.237 -0.136 -0.280
C -0.968 -0.809 0.343
C -1.118 -2.218 -0.164
O -0.870 -0.778 1.672
F -2.023 -0.062 -0.121
C 0.193 1.088 -0.658
Cl -0.281 2.058 2.199
C 0.882 2.331 -0.901
N -0.611 2.131 -0.771
H 1.682 -1.006 0.933
H 2.304 -0.144 -0.490
H 1.531 -1.732 -0.688
H -2.072 -2.587 0.201
H -1.113 -2.236 -1.251
H -0.328 -2.850 0.230
H -0.729 0.174 1.974
H 1.396 2.746 -0.041
H 1.197 2.614 -1.894
H -1.021 2.398 0.144

Changing bonds at start, saddle and product (Å; atoms numbered as listed): C7–Cl8 1.83, 2.50, 3.05